Computed reactions and their energies (gas phase, no zero-point energy; products apart; closed-shell steps only; ±0.6 kcal/mol)

# C=C(CN)/C(O)=C\C
→ C=C(CN)C(=O)CC: ΔE = -9.4 kcal/mol  ([1,3] hydrogen shift)
→ C=C=C(O)CC.C=N: ΔE = 40.7 kcal/mol
→ C=C/C(O)=C\C.C=N: ΔE = 24.8 kcal/mol